Retro-[2+2] cycloaddition: 10 computed examples (gas phase, no zero-point energy; products apart; closed-shell steps only; from a machine-learned potential)

(reaction energy, barrier; kcal/mol)
- O=C1S[C@@]2(SBr)N=N[C@@H]12 → N#N.O=C1C=C(SBr)S1: -59.4 ± 0.6, 25.0 ± 2.1
- COCC1(N=C=S)CN=N1 → C=C(COC)N=C=S.N#N: -60.2 ± 0.7, 25.9 ± 2.1
- CNC1(Br)CNO1 → C=N.CNC(=O)Br: -45.1 ± 0.5, 41.2 ± 0.6
- CSC(=O)[C@]1(N=S)N[C@H](O)N1 → CSC(=O)C(=N)N=S.N=CO: +5.7 ± 2.1, 41.6 ± 2.1
- CC[C@@]1(N)NC[C@@]1(C)[SiH3] → C=C(C)[SiH3].CCC(=N)N: +0.6 ± 0.7, 49.1 ± 0.6
- CC1(N)C[SiH2]C1 → C=C(C)N.C=[SiH2]: +44.9 ± 0.4, 50.4 ± 0.4
- CN1NC(Br)O1 → CN=O.N=CBr: -5.2 ± 0.4, 55.2 ± 2.0
- CCO[C@@H]1C[C@@H](C)O1 → C=COCC.CC=O: +11.7 ± 0.3, 59.5 ± 0.3
- OC(O)[C@@H]1CN[C@@H]1Cl → C=CC(O)O.N=CCl: +13.4 ± 0.6, 67.7 ± 2.1
- C#CC[C@@H](O)[C@H](O)CC1CCC1 → C#CC[C@@H](O)[C@H](O)CC=C.C=C: +22.8 ± 0.5, 73.9 ± 2.1